Calculated reactions, lowest barriers found (electronic energies, gas phase; from a machine-learned potential)

Start: C[C@H]1[C@@H]2C[C@]12O

| product | reaction energy (eV) | barrier (eV) | kind |
|---|---|---|---|
| C=C/C(O)=C/C | -1.47 ± 0.01 | 1.55 ± 0.01 |  |
| C=C(O)/C=C\C | -1.40 ± 0.01 | 1.64 ± 0.01 |  |
| C/C=C/C[C]O | 0.65 ± 0.01 | 1.97 ± 0.01 |  |
| CC1CCC1=O | -1.72 ± 0.01 | 2.78 ± 0.01 |  |
| C[C@@H]1C(=O)[C@H]1C | -0.81 ± 0.01 | 3.10 ± 0.01 |  |
| CCC1CC1=O | -0.76 ± 0.01 | 3.11 ± 0.01 |  |

Start: C/N=C(N)/C(C)=C(/C)Br

| product | reaction energy (eV) | barrier (eV) | kind |
|---|---|---|---|
| CC1=C(N)N(C)C1(C)Br | 0.64 ± 0.03 | 2.01 ± 0.03 | ring closure (ring of 4) |
| C=C(Br)/C(C)=C(/N)NC | 0.37 ± 0.03 | 2.84 ± 0.03 | [1,5] hydrogen shift |